Isomers, calculated energies in kcal/mol (electronic energies, gas phase; best shapes found; machine-learned potential, ±0.6 kcal/mol)

CC(=O)CC(C)C(=N)Cl  0.0
CC1=C(Cl)NC(C)(O)C1  3.5
CC1=C[C@@H](C)[C@](N)(Cl)O1  4.0
C=C1C[C@@H](C)[C@@](N)(Cl)O1  5.0
CC(=O)C/C(C)=C(/N)Cl  8.2
C=C(O)CC(C)C(=N)Cl  11.4

---

C=C(F)C(N)(S)/C=N/C  0.0
C=C(F)[C@@](N)(S)[C@@H]1CN1  13.6
C[C@@]1(F)N[C@]1(S)[C@@H]1CN1  16.1
NC1([S-])C(F)C[NH+]2CC21  22.4
C=C(F)[C@@]([NH3+])([S-])[C@@H]1CN1  27.6
C=C(F)C(N)(S)/C=[NH+]/[CH2-]  32.1

---

C=C=NNC=O  0.0
C=C(C=O)N=N  2.8
O=CC1=NNC1  7.2
N=NC1=COC1  25.5

---

C=N/N=C(\N)C(N)(N)O  0.0
C=N/N=C(/N)C(N)(N)O  2.5
NC(N)(O)C1(N)CN=N1  19.8
N=NCC(=N)C(N)(N)O  19.9

---

C[C@@H]1C[C@H]2O[C@@H]1SN2C  0.0
C=CCC(NC)OC=S  10.4
C=CCC1OCSN1C  17.5

---

NCCC(=O)F  0.0
OC1(F)CCN1  21.4
NC/C=C(/O)F  26.1
[NH3+]C/C=C(/[O-])F  37.3